Computed reactant, transition state and product (electronic energies, gas phase; from a machine-learned potential, ±0.4 kcal/mol)

C=CCC(O)C#CCC → C=CCC(=C=CO)CC ([3,3] sigmatropic shift)

21
reactant, positions in Å
C -1.116 -2.593 -0.061
C -1.884 -1.602 0.389
C -1.514 -0.686 1.510
C -1.475 0.785 1.079
O -1.328 1.639 2.207
C -0.427 1.023 0.082
C 0.462 1.202 -0.715
C 1.546 1.396 -1.676
C 2.791 0.587 -1.318
H -1.435 -3.223 -0.878
H -0.151 -2.799 0.382
H -2.844 -1.424 -0.083
H -0.541 -0.960 1.921
H -2.251 -0.751 2.313
H -2.442 1.048 0.647
H -0.393 1.685 2.416
H 1.188 1.112 -2.667
H 1.791 2.458 -1.725
H 2.565 -0.477 -1.302
H 3.581 0.761 -2.047
H 3.161 0.869 -0.335

21
transition state, 34.3 kcal/mol above the reactant
C -0.303 -1.271 -0.245
C -1.601 -1.167 0.277
C -1.715 -0.473 1.526
C -1.300 1.169 1.358
O -1.055 1.655 2.653
C -0.245 1.268 0.393
C 0.210 0.460 -0.488
C 1.076 0.552 -1.701
C 2.396 -0.200 -1.547
H -0.189 -1.721 -1.225
H 0.478 -1.570 0.447
H -2.451 -1.212 -0.394
H -0.972 -0.787 2.257
H -2.703 -0.451 1.976
H -2.211 1.653 1.012
H -0.116 1.553 2.826
H 0.524 0.152 -2.554
H 1.269 1.602 -1.906
H 2.233 -1.263 -1.377
H 3.001 -0.093 -2.445
H 2.961 0.194 -0.704

21
product, -0.1 kcal/mol relative to the reactant
C -0.489 -1.114 -0.333
C -1.725 -1.212 0.501
C -1.821 -1.949 1.606
C -1.069 2.356 0.675
O -0.709 2.867 1.897
C -0.520 1.325 0.083
C 0.017 0.298 -0.535
C 1.170 0.469 -1.497
C 2.452 -0.214 -1.025
H -0.677 -1.540 -1.326
H 0.301 -1.722 0.113
H -2.582 -0.641 0.163
H -0.980 -2.521 1.973
H -2.741 -1.997 2.170
H -1.882 2.914 0.236
H -0.024 2.304 2.265
H 0.873 0.052 -2.463
H 1.351 1.533 -1.644
H 2.318 -1.289 -0.911
H 3.256 -0.056 -1.742
H 2.770 0.190 -0.065

Changing bonds at start, saddle and product (Å; atoms numbered as listed): C3–C4 1.53, 1.70, 4.47; C1–C7 4.16, 1.82, 1.51


C=C(C)/C=[O+]/[BH2-]C → C=C(C)COBC ([1,3] hydrogen shift)

18
reactant, positions in Å
C -0.295 -0.442 0.158
O 0.816 0.060 0.303
C -1.518 0.157 0.703
C -2.794 -0.582 0.442
C -1.430 1.309 1.381
H -0.367 -1.378 -0.404
H -2.968 -0.692 -0.629
H -2.759 -1.584 0.870
H -3.640 -0.054 0.874
H -2.309 1.782 1.792
H -0.471 1.787 1.526
C 2.684 0.421 -1.430
B 2.158 -0.642 -0.361
H 2.979 1.371 -0.979
H 1.954 0.636 -2.215
H 3.569 0.017 -1.926
H 1.714 -1.673 -0.822
H 2.854 -0.801 0.609

18
transition state, 13.2 kcal/mol above the reactant
C -0.238 0.439 -0.337
O 0.785 1.132 -0.165
C -1.337 0.364 0.639
C -2.522 -0.469 0.260
C -1.194 1.025 1.793
H -0.395 -0.061 -1.299
H -2.985 -0.098 -0.654
H -2.221 -1.501 0.078
H -3.268 -0.463 1.050
H -1.967 1.007 2.548
H -0.292 1.587 1.985
C 2.574 -0.382 -1.461
B 1.744 -0.330 -0.120
H 3.231 0.482 -1.562
H 1.944 -0.425 -2.353
H 3.200 -1.277 -1.474
H 0.880 -1.202 0.012
H 2.238 -0.141 0.954

18
product, -42.1 kcal/mol relative to the reactant
C -0.543 -0.592 -0.670
O 0.699 0.038 -0.928
C -1.388 0.161 0.316
C -2.704 -0.490 0.613
C -0.994 1.302 0.877
H -1.076 -0.668 -1.621
H -3.289 -0.626 -0.298
H -2.556 -1.481 1.048
H -3.289 0.107 1.310
H -1.628 1.814 1.586
H -0.040 1.747 0.635
C 3.175 0.329 -0.619
B 1.834 -0.429 -0.368
H 3.616 0.636 0.334
H 3.056 1.208 -1.247
H 3.908 -0.336 -1.081
H -0.376 -1.609 -0.301
H 1.771 -1.421 0.307

Bond lengths, start to saddle to product (Å; atoms in order): B13–H17 1.21, 1.23, 2.51; C1–H17 2.55, 2.02, 1.09